Computed reactions, easiest found (electronic energies, gas phase; reactants and products apart; closed-shell steps only)

Start: N=C1C=NCC1.O=NS
- NC1([N+](=O)[S-])C=NCC1: energy change -18 ± 1 kcal/mol   Ea = 6 ± 1 kcal/mol  (addition)
- N=C1CCNC1ON=S: energy change -8 ± 1 kcal/mol   Ea = 9 ± 1 kcal/mol  (addition)
- N=C1CC=NC1ONS: energy change -5 ± 1 kcal/mol   Ea = 36 ± 1 kcal/mol  (addition)


Start: C[C@@H]1CNC[C@@](C)(N)C1
- C=C1CNCC(C)C1.N: energy change +19 ± 1 kcal/mol   Ea = 78 ± 1 kcal/mol  (loss of ammonia)
- C.CC1CNCC(=N)C1: energy change +17 ± 1 kcal/mol   Ea = 92 ± 2 kcal/mol  (loss of methane)
- CC(=N)CNCC(C)C: energy change +15 ± 1 kcal/mol   Ea = 101 ± 1 kcal/mol
- C=C(C)CNC[C-](C)[NH3+]: energy change +80 ± 1 kcal/mol   Ea = 101 ± 1 kcal/mol
- C=NCC(C)(N)CCC: energy change +19 ± 1 kcal/mol   Ea = 110 ± 1 kcal/mol
- C=C(N)CNCC(C)C: energy change +18 ± 1 kcal/mol   Ea = 111 ± 1 kcal/mol
- C=NC[C@@H](C)C[C@H](C)N: energy change +21 ± 1 kcal/mol   Ea = 116 ± 1 kcal/mol